Reactions found by calculation (gas phase, no zero-point energy; products apart; ±0.012 eV)

C[CH:1](C#[CH:4])[C:2](=O)[OH:3]>>C[CH:1]=C=[CH2:4].O=[C:2]=[O:3]
broken C1–C2, O3–H5; formed C4–H5
barrier 1.84 eV   ΔE -0.35 eV

C#C[CH:1](C)C(O)=[O:2]>>C#C[C:1](C)=C(O)[OH:2]
broken C1–H3; formed O2–H3
barrier 3.12 eV   ΔE 0.68 eV

C[CH:1](C(O)=[O:2])[C:3]#[CH:4]>>C[c:1]1c(O)[o:2][cH:4][cH:3]1
broken C1–H5; formed O2–C4, C3–H5
barrier 3.22 eV   ΔE -0.53 eV

C#C[CH:1](C)[C:2](=O)[OH:3]>>C#C[CH2:1]C.O=[C:2]=[O:3]
broken C1–C2, O3–H4; formed C1–H4
barrier 3.31 eV   ΔE -0.32 eV

C[CH:1](C#[CH:4])[C:2](O)=[O:3]>>C[C:1]1=C=[CH:4][O:3][CH:2]1O
broken C1–H5; formed C2–H5, O3–C4
barrier 3.56 eV   ΔE 2.41 eV